Calculated barriers (gas phase, no zero-point energy; closed-shell steps only; from a machine-learned potential)

Reactant: FCCC1CCO1
Product: OCC/C=C/CF
Barrier: 62 ± 1 kcal/mol

Reactant: FCCC1CCO1
Product: C=CC1CCO1.F
Barrier: 63 ± 1 kcal/mol

Reactant: FCCC1CCO1
Product: C=C.O=CCCF
Barrier: 65 ± 1 kcal/mol

Reactant: FCCC1CCO1
Product: C=CCCF.C=O
Barrier: 66 ± 2 kcal/mol

Reactant: FCCC1CCO1
Product: OC/C=C/CCF
Barrier: 88 ± 1 kcal/mol

Reactant: C/C=C(/O)C[C@H](N)[C@H](O)ON
Product: C/C=C(/O)CC(N)C=O.NO
Barrier: 54 ± 1 kcal/mol

Reactant: ClC1=C=CSN=C1
Product: C#C/C(Cl)=C\N=S
Barrier: 32 ± 2 kcal/mol

Reactant: ClC1=C=CSN=C1
Product: ClC1=C=C[N-][S+]=C1
Barrier: 55 ± 1 kcal/mol

Reactant: ClC1=C=CSN=C1
Product: Cl[S+]1C=C=C=C[N-]1
Barrier: 58 ± 1 kcal/mol

Reactant: ClC1=C=CSN=C1
Product: ClC1=CNSC#C1
Barrier: 80 ± 1 kcal/mol

Reactant: ClC1=C=CSN=C1
Product: N#CC(Cl)C1=CS1
Barrier: 83 ± 1 kcal/mol

Reactant: CCC1C=C(S(C)(=O)=O)C1
Product: C=C(/C=C/CC)S(C)(=O)=O
Barrier: 33 ± 1 kcal/mol

Reactant: CCC1C=C(S(C)(=O)=O)C1
Product: CCC1=CC(=S(C)(=O)O)C1
Barrier: 64 ± 1 kcal/mol

Reactant: CCC1C=C(S(C)(=O)=O)C1
Product: CC[C@@H]1[C@H]2[C@@H]1[C@@H]2S(C)(=O)=O
Barrier: 82 ± 1 kcal/mol